Hydrogen shift, carried by another molecule, calculated (gas phase, electronic energies; reactants and products apart; closed-shell steps only; ±3 kJ/mol)

barrier, reaction energy in kJ/mol
NN.O=C1C=C(F)C(=O)N1>>NN.O=C1N=C(O)C=C1F  57  81
CCO.O=C1C=C(F)C(=O)N1>>CCO.O=C1C=C(F)C(O)=N1  131  84
C#[N+][O-].CC(=O)OC1=CC(=O)NC1=O>>CC(=O)OC1=CC(=O)NC1=O.[C-]#[N+]O  187  61
CS.O=C1C=C(CCl)C(=O)N1>>CS.O=C1N=C(O)C=C1CCl  189  80
C=CC=C.CN=C=N>>C=CC=C.CNC#N  259  -15
C=C1CC=C1O.CC(=O)/C=N/N>>C=C1CC=C1O.CC(=O)CN=N  268  41